Easiest reactions found, calculated (gas phase, no zero-point energy; reactants and products apart; closed-shell steps only; machine-learned potential)

product, reaction energy, barrier (kcal/mol)

Reactions of N#Cc1ccc(C(O)(C#N)CC2CC2)cc1
CC1CC1.N#CC(=O)c1ccc(C#N)cc1	14.8 ± 1.1	90.7 ± 1.1

Reactions of COCC(O)(C#N)CP(C)C
COCC(=O)CP(C)C.[C-]#[NH+]	30.5 ± 0.8	64.3 ± 0.8
COC/C(C#N)=C/P(C)C.O	11.8 ± 0.8	71.8 ± 0.8  (loss of water)
CO/C=C(/C#N)CP(C)C.O	6.0 ± 0.8	75.5 ± 0.8  (loss of water)
CO/C=C(\C#N)CP(C)C.O	8.0 ± 0.8	76.0 ± 0.8  (loss of water)
COCC1(O)[C]NCP(C)C1	40.7 ± 0.8	90.0 ± 0.8
COCC(=O)C#N.CP(C)C	19.2 ± 0.8	98.4 ± 0.8
COC.CP(C)CC(=O)C#N	18.2 ± 0.8	102.5 ± 0.8

Reactions of CC(=O)/C=C/CO.CO
COC(C)(O)/C=C/CO	-8.4 ± 0.4	35.1 ± 0.4  (addition)
C/C(O)=C/C(CO)CO	-16.3 ± 0.4	48.8 ± 0.4  (addition)